[2+1] cycloaddition, calculated (electronic energies, gas phase; relative to separate molecules; ±0.7 kcal/mol)

(reaction energy; kcal/mol)
C=CNNC=C.OC1=CCS[C]1>>C=CNN[C@H]1C[C@]12SCC=C2O  -47.7
C=P.FCCN=C=S>>C=[PH]1S/C1=N/CCF  17.2
C=[N+]=[N-].N#CCCN=C=S>>C=NN1S/C1=N/CCC#N  17.8
C=CCN=C=S.C=[N+]=[N-]>>C=CC/N=C1/SN1N=C  20.7
C=[N+]=[N-].COc1ccc(CN=C=S)cc1>>C=NN1S/C1=N/Cc1ccc(OC)cc1  20.1